Calculated barriers (electronic energies, gas phase; machine-learned potential)

reactant: C[C@@:1]1([NH2:2])S[C@@H]2C[C@@H]2[C:3]1=C=[O:4]
product: C[C:1](S[C@@H]1C[C@@H]1[C:3]#C[OH:4])=[NH:2]
bonds: broken C1-C3, N2-H5; formed O4-H5
barrier: 184 ± 3 kJ/mol

reactant: C[C@@]1([NH2:1])S[C@@H]2C[C@@H]2[C:2]1=[C:3]=O
product: C[C@@]12S[C@@H]3C[C@@H]3[C@H:2]1[C:3](=O)[NH:1]2
bonds: broken N1-H4; formed N1-C3, C2-H4
barrier: 312 ± 3 kJ/mol

reactant: C[C@:1]1(N)C(=[C:5]=O)[C@@H:4]2[C@H]([S:2]1)[CH2:3]2
product: C/[C:1](N)=C1\[C@H:4]2[C@H]([S:2]2)[CH2:3][C:5]1=O
bonds: broken C1-S2, C3-C4; formed S2-C4, C3-C5
barrier: 324 ± 9 kJ/mol

reactant: O=C=C1[C@H]2C[C@H]2S[C@@:2]1([CH3:1])[NH2:3]
product: O=C=C1[C@H]2C[C@H]2S[C:2]1=[NH:3].[CH4:1]
bonds: broken C1-C2, N3-H4; formed C1-H4
barrier: 332 ± 9 kJ/mol

reactant: CC#C[C:1](C)(C1=C[CH2:3]1)[Cl:2]
product: CC#C[C:1](C)=C1C=[CH:3]1.[ClH:2]
bonds: broken C1-Cl2, C3-H4; formed Cl2-H4
barrier: 185 ± 3 kJ/mol

reactant: CC(Cl)([C:2]#C[CH3:1])[C:3]1=[CH:4]C1
product: CC1(Cl)[C:2](=C=[CH2:1])[C:3]12C[CH2:4]2
bonds: broken C1-H5; formed C2-C3, C4-H5
barrier: 193 ± 3 kJ/mol

reactant: C[C:2](C#C[CH3:1])(C1=CC1)[Cl:3]
product: C[C:2](=C=C=[CH2:1])C1=CC1.[ClH:3]
bonds: broken C1-H4, C2-Cl3; formed Cl3-H4
barrier: 205 ± 3 kJ/mol